Calculated relative energies of isomers, kcal/mol (gas phase, electronic energies; best shapes found; ±0.6 kcal/mol)

| isomer | energy |
|---|---|
| NC1=CC=CSC1 | 0.0 |
| N=C1C=CCSC1 | 1.2 |
| CSC/C=C\C#N | 6.1 |
| C=CCSCC#N | 7.7 |
| NC1=C=CCSC1 | 36.8 |

| isomer | energy |
|---|---|
| C=CCC(=O)Cc1ccco1 | 0.0 |
| C#CCC1=CC(=O)CC(C)O1 | 17.1 |
| C#CCC(=O)/C=C1/CCCO1 | 25.6 |
| C#CCC(=O)CC(=O)CC=C | 30.2 |
| C#CCC(=O)/C=C(/O)CC=C | 35.4 |
| C=CCC1(O)C=C=CC(=O)C1 | 46.7 |

| isomer | energy |
|---|---|
| CC(C)(/C=C/F)CN | 0.0 |
| C=C(CN)C(C)CF | 0.6 |
| C[C@]1(CN)C[C@H]1CF | 6.0 |

| isomer | energy |
|---|---|
| O=C(Br)/C=C(\O)CCO | 0.0 |
| O=C(Br)CC(=O)CCO | 2.2 |
| O=C(Br)/C=C(/O)CCO | 3.4 |
| O=C(/C=C(\O)Br)CCO | 5.9 |
| O=C(Br)C/C(O)=C\CO | 13.5 |
| O=C(Br)CC1(O)CCO1 | 14.0 |

| isomer | energy |
|---|---|
| C/N=C\C(C)=C/CNC | 0.0 |
| C=NC/C(C)=C\CNC | 1.6 |
| C=NC/C=C(/C)CNC | 1.7 |
| CC1=CCN(C)N(C)C1 | 4.8 |
| CC1=C[CH-]N(C)[NH+](C)C1 | 62.9 |

| isomer | energy |
|---|---|
| COCC(=O)CC(=O)F | 0.0 |
| COC/C(O)=C/C(=O)F | 0.1 |
| COC/C(O)=C\C(=O)F | 1.0 |
| COCC(=O)/C=C(\O)F | 6.5 |
| CO/C=C(/O)CC(=O)F | 9.0 |
| CO/C=C1/CC(O)(F)O1 | 30.4 |

| isomer | energy |
|---|---|
| N=CC(C=O)CN | 0.0 |
| N=C/C(=C/N)CO | 0.8 |
| N=C=C(CN)CO | 15.5 |
| N=CC1(CN)CO1 | 17.0 |
| N[C@H]1NC[C@@]12CO2 | 28.4 |

| isomer | energy |
|---|---|
| CN(C)C(=O)CC(=O)C(N)=O | 0.0 |
| CN(C)C(=O)/C=C(/O)C(N)=O | 0.6 |
| CN(C)/C(O)=C\C(=O)C(N)=O | 12.9 |
| CN(C)C(=O)CC(=O)C(=N)O | 14.1 |
| CN(C)C1(O)CC(=O)C(=O)N1 | 17.2 |
| CN(C)C1(O)CC(=O)C(=N)O1 | 25.7 |
| CN(C)C(=O)CC1(O)OC1=N | 40.6 |

| isomer | energy |
|---|---|
| CC(C)C1(Cl)CCCNC1 | 0.0 |
| C=NCC(Cl)(CC)C(C)C | 17.0 |
| C=NCCCC(Cl)C(C)C | 18.0 |

| isomer | energy |
|---|---|
| Nc1ccc(C(=O)/C=C\O)cc1 | 0.0 |
| Nc1ccc(C(=O)CC=O)cc1 | 4.7 |
| NC1=CC2C(=O)CC(=O)C2=CC1 | 18.8 |
| N=C1C=CC(C(=O)CC=O)=CC1 | 34.2 |
| O=CCC(=O)C1=C[C@H]2N[C@H]2C=C1 | 51.9 |